Calculated barriers for different R in [R]CC(=O)F with vinyl alcohol (addition) (gas phase, no zero-point energy; relative to separate molecules; closed-shell steps only; lowest routes found; ±0.6 kcal/mol)

R = fluoro: C=CO.O=C(F)CF → OCCO/C(F)=C\F

R,barrier / kcal/mol,reaction energy / kcal/mol
methoxy,51.9,11.9
cyclopropyl,52.6,12.6
fluoro,55.2,15.3
H,55.7,14.3
fluoromethyl,53.3,12.9
silyl,51.1,10.0
methyl,54.0,13.3